Loss of hydrogen chloride, calculated (gas phase, no zero-point energy; products apart; closed-shell steps only)

(reaction energy, barrier; kcal/mol)
OC1OC1(Cl)Cl>>Cl.O=CC(=O)Cl  -13 ± 1  15 ± 1
CC(N)(Cl)C(=S)CCl>>CC(=N)C(=S)CCl.Cl  12 ± 1  20 ± 1
CCC(=N)C(N)Cl>>CCC(=N)C=N.Cl  16 ± 1  24 ± 1
CC(=C=N)C(C)(Cl)CF>>C/C(C#N)=C(\C)CF.Cl  -8 ± 1  31 ± 1
CC(=O)[C@@H](F)[C@@H](O)Cl>>CC(=O)/C(F)=C\O.Cl  11 ± 1  43 ± 1
FC(F)(P)/N=C\Cl>>Cl.[C-]#[N+]C(F)(F)P  23 ± 1  44 ± 1
[NH2+]=C([BH2-]Cl)CO>>B/C(N)=C/O.Cl  36 ± 1  48 ± 1
C=C=C(C)C(Cl)C=O>>C#C/C(C)=C\C=O.Cl  12 ± 1  50 ± 1
C/C=C(/C)SSCl>>C=CC(C)=S=S.Cl  17 ± 1  50 ± 2
CC(C)/C=C(\F)C(O)Cl>>CC(C)=C/C(F)=C\O.Cl  18 ± 1  53 ± 1
CC(C)(Cl)CC1CC[SiH2]CC1>>CC(C)=CC1CC[SiH2]CC1.Cl  19 ± 1  53 ± 1
CC(Cl)CCC[SiH3]>>C/C=C/CC[SiH3].Cl  20 ± 1  56 ± 1
CC(Cl)CCN>>C/C=C/CN.Cl  19 ± 1  57 ± 1
CC(Cl)CCC[SiH3]>>C=CCCC[SiH3].Cl  22 ± 1  57 ± 1
CC[C@@H](Cl)[C@H](C)Cl>>C=CC(Cl)CC.Cl  21 ± 1  58 ± 1
CN[C@@](C)(C(C)=S)[C@@](C)(Cl)Br>>C=C(Br)C(C)(NC)C(C)=S.Cl  17 ± 1  60 ± 1
CC(CCF)CCCl>>C=CC(C)CCF.Cl  18 ± 1  61 ± 1
CC[C@@H](Cl)[C@H](C)Cl>>CC/C=C(/C)Cl.Cl  18 ± 1  61 ± 1
CC[C@@](C)(Cl)[C@](F)(Br)N(C)C>>C/C=C(/C)C(F)(Br)N(C)C.Cl  18 ± 1  63 ± 1
B/C=C/C(F)CCl>>B/C=C/C(=C)F.Cl  12 ± 1  65 ± 1